Reactions found by calculation (electronic energies, gas phase; products apart; closed-shell steps only)

C/[N:2]=C(\C(F)(F)F)[CH2:1][C:3](=O)[NH2:4] → C[NH:2]C(C(F)(F)F)=[CH2:1].O=[C:3]=[NH:4] (loss of isocyanic acid): broken C1-C3, N4-H5; formed N2-H5; activation energy 37.8 ± 0.8 kcal/mol; energy change +13.4 ± 0.8 kcal/mol

C/N=C(/CC([NH2:1])=[O:2])C(F)(F)F → C/N=C(/CC(=[NH:1])[OH:2])C(F)(F)F ([1,3] hydrogen shift): broken N1-H3; formed O2-H3; activation energy 46.7 ± 0.8 kcal/mol; energy change +11.6 ± 0.8 kcal/mol

NC(=O)C/C(=N/[CH3:1])[C:2](F)(F)[F:3] → NC(=O)CC(N=[CH2:1])=[C:2](F)F.[FH:3] (loss of hydrogen fluoride): broken C1-H4, C2-F3; formed F3-H4; activation energy 76.8 ± 0.8 kcal/mol; energy change +26.2 ± 0.8 kcal/mol

C/N=C(\C(F)(F)F)[CH2:1][C:2](=O)[NH2:3] → C/N=C(\C(F)(F)F)[CH:1]=[C:2]=O.[NH3:3] (loss of ammonia): broken C1-H4, C2-N3; formed N3-H4; activation energy 76.8 ± 0.8 kcal/mol; energy change +33.7 ± 0.8 kcal/mol

C/[N:2]=[C:1](\C#N)C[SH:3] → C[NH:2][C:1]1(C#N)C[S:3]1 (rearrangement): broken S3-H4; formed C1-S3, N2-H4; activation energy 30.9 ± 0.6 kcal/mol; energy change +3.8 ± 0.5 kcal/mol

C/N=[C:1](/C[SH:2])[C:3]#N → C/N=[C:1]1/C[S:2]1.N#[CH:3] (loss of hydrogen cyanide): broken C1-C3, S2-H4; formed C1-S2, C3-H4; activation energy 54.1 ± 0.5 kcal/mol; energy change +28.8 ± 0.5 kcal/mol

SC/C(C#[N:2])=N/[CH3:1] → SCC(=C=[NH:2])N=[CH2:1] ([1,5] hydrogen shift): broken C1-H3; formed N2-H3; activation energy 57.9 ± 0.5 kcal/mol; energy change +28.4 ± 0.5 kcal/mol

C/[N:2]=C(\C#N)[CH2:1]S → C[NH:2]/C(C#N)=[CH:1]/S ([1,3] hydrogen shift): broken C1-H3; formed N2-H3; activation energy 63.4 ± 0.5 kcal/mol; energy change +2.8 ± 0.5 kcal/mol

N#C/C(=N\[CH3:2])[CH2:1][SH:3] → N#CC(N=[CH2:2])=[CH2:1].[SH2:3] (loss of hydrogen sulfide): broken C1-S3, C2-H4; formed S3-H4; activation energy 74.7 ± 0.6 kcal/mol; energy change +19.6 ± 0.5 kcal/mol

C/[N:1]=C(\CF)[CH2:2][CH2:3][OH:4] → C[NH:1]C(CF)=[CH2:2].[CH2:3]=[O:4] (loss of formaldehyde): broken C2-C3, O4-H5; formed N1-H5; activation energy 34.8 ± 0.6 kcal/mol; energy change +21.3 ± 0.6 kcal/mol

C/N=C(\CF)[CH2:1][CH2:2][OH:3] → C/N=C(\CF)[CH:1]=[CH2:2].[OH2:3] (loss of water): broken C1-H4, C2-O3; formed O3-H4; activation energy 71.3 ± 0.6 kcal/mol; energy change +15.1 ± 0.6 kcal/mol

OCC/C(=N/[CH3:2])[CH2:1][F:3] → OCCC(N=[CH2:2])=[CH2:1].[FH:3] (loss of hydrogen fluoride): broken C1-F3, C2-H4; formed F3-H4; activation energy 75.1 ± 0.7 kcal/mol; energy change +10.8 ± 0.6 kcal/mol

C/N=[C:1](\CF)[CH2:2][CH2:3]O → C/N=[CH:1]/CF.O[CH:3]=[CH2:2] (fragmentation): broken C1-C2, C3-H4; formed C1-H4; activation energy 79.4 ± 0.6 kcal/mol; energy change +23.9 ± 0.6 kcal/mol

C/N=C(\CF)[CH2:1][CH2:2][OH:3] → C/N=C(\CF)[CH3:1].[CH2:2]=[O:3] (loss of formaldehyde): broken C1-C2, O3-H4; formed C1-H4; activation energy 97.0 ± 0.6 kcal/mol; energy change +21.1 ± 0.6 kcal/mol

C/N=C(\COc1ccccc1)[O:1][C:2](=O)[CH3:3] → C/N=C(\COc1ccccc1)[OH:1].O=[C:2]=[CH2:3] (loss of ketene): broken O1-C2, C3-H4; formed O1-H4; activation energy 68.8 ± 1.1 kcal/mol; energy change +29.0 ± 1.1 kcal/mol